Calculated reactions, lowest barriers found (gas phase, no zero-point energy; reactants and products apart; closed-shell steps only)

reactant: CC[C@@H]1SC[C@@H]1F
product: CC[C@@H]1S[C@@H]1CF
barrier: 247 ± 2 kJ/mol
reaction energy: 7 ± 2 kJ/mol

reactant: CC[C@@H]1SC[C@@H]1F
product: C=S.CC/C=C\F
barrier: 258 ± 9 kJ/mol
reaction energy: 141 ± 2 kJ/mol

reactant: CC[C@@H]1SC[C@@H]1F
product: C=CF.CCC=S
barrier: 263 ± 9 kJ/mol
reaction energy: 123 ± 2 kJ/mol

reactant: CC[C@@H]1SC[C@@H]1F
product: CCC1C=CS1.F
barrier: 290 ± 2 kJ/mol
reaction energy: 71 ± 2 kJ/mol

reactant: CC[C@@H]1SC[C@@H]1F
product: C[C@@H]1CSC[C@@H]1F
barrier: 361 ± 2 kJ/mol
reaction energy: -62 ± 2 kJ/mol

reactant: CC[C@@H]1SC[C@@H]1F
product: CC/C=C(\F)CS
barrier: 374 ± 2 kJ/mol
reaction energy: 15 ± 2 kJ/mol

reactant: C1[C@@H]2N[C@H]1P2
product: C=CNC=P
barrier: 185 ± 9 kJ/mol
reaction energy: -126 ± 1 kJ/mol

reactant: CC(=N)CPN.CN1NC1C=O
product: C=C(CPN)N[C@@H](O)[C@@H]1NN1C
barrier: 135 ± 4 kJ/mol
reaction energy: -55 ± 4 kJ/mol

reactant: CC(=N)CPN.CN1NC1C=O
product: C[C-](CPN)/[NH+]=C\N(C)NC=O
barrier: 163 ± 4 kJ/mol
reaction energy: -20 ± 4 kJ/mol

reactant: CCC(=O)SN=C=O
product: CC=C=O.[O+]#CN[S-]
barrier: 289 ± 2 kJ/mol
reaction energy: 295 ± 2 kJ/mol

reactant: CCC(=O)SN=C=O
product: C/C=C(\O)SN=C=O
barrier: 316 ± 2 kJ/mol
reaction energy: 80 ± 2 kJ/mol

reactant: CCC(=O)SN=C=O
product: CCC(=O)SOC#N
barrier: 330 ± 2 kJ/mol
reaction energy: 143 ± 2 kJ/mol

reactant: CCC(=O)SN=C=O
product: CC1C(=O)SN=C1O
barrier: 352 ± 2 kJ/mol
reaction energy: -19 ± 2 kJ/mol

reactant: CCC(=O)SN=C=O
product: O=C1CCC(=O)SN1
barrier: 373 ± 9 kJ/mol
reaction energy: -30 ± 2 kJ/mol

reactant: CCC(=O)SN=C=O
product: CC=C=O.O=CN=S
barrier: 381 ± 9 kJ/mol
reaction energy: 301 ± 9 kJ/mol

reactant: C1=C2CCC2OCN1
product: C=O.N=CC1=CCC1
barrier: 166 ± 2 kJ/mol
reaction energy: 98 ± 2 kJ/mol

reactant: C1=C2CCC2OCN1
product: C=N/C=C1/CCC1O
barrier: 271 ± 2 kJ/mol
reaction energy: 19 ± 2 kJ/mol

reactant: CCC(C)C(C)(Br)Br
product: Br.C=C(Br)C(C)CC
barrier: 204 ± 2 kJ/mol
reaction energy: 81 ± 2 kJ/mol

reactant: CCC(C)C(C)(Br)Br
product: Br.CC/C(C)=C(\C)Br
barrier: 207 ± 2 kJ/mol
reaction energy: 70 ± 3 kJ/mol

reactant: CCC(C)C(C)(Br)Br
product: Br.CC/C(C)=C(/C)Br
barrier: 209 ± 2 kJ/mol
reaction energy: 69 ± 3 kJ/mol

reactant: CCC(C)C(C)(Br)Br
product: CC[C@@](C)(Br)[C@H](C)Br
barrier: 273 ± 3 kJ/mol
reaction energy: -24 ± 2 kJ/mol

reactant: CCC(C)C(C)(Br)Br
product: C/C=C/C.CC(Br)Br
barrier: 425 ± 2 kJ/mol
reaction energy: 101 ± 2 kJ/mol

reactant: ONC1=C(F)C(N2C=C2)C=N1
product: ON[C@@]1([C@H]2C=N2)N=CC=C1F
barrier: 24 ± 3 kJ/mol
reaction energy: -185 ± 3 kJ/mol

reactant: ONC1=C(F)C(N2C=C2)C=N1
product: ONC1=NCC(N2C=C2)=C1F
barrier: 106 ± 3 kJ/mol
reaction energy: -51 ± 3 kJ/mol

reactant: C=CC(=O)CN.NC(O)(O)PO
product: C=C[C@@](O)(CN)O[C@](N)(O)PO
barrier: 150 ± 4 kJ/mol
reaction energy: -31 ± 4 kJ/mol

reactant: C=CC(=O)CN.NC(O)(O)PO
product: CC(C(=O)CN)P(O)C(N)(O)O
barrier: 266 ± 4 kJ/mol
reaction energy: -136 ± 4 kJ/mol